[1,2] shift of a group: 10 computed examples (gas phase, electronic energies; closed-shell steps only; from a machine-learned potential)

(barrier; eV)
CC(C)C1=C(ON)C(S)=CC1>>CC(C)C1=C([NH2+][O-])C(S)=CC1  3.24 ± 0.09
CN1CNSC(F)(Cl)C1>>CN1C[NH+]([S-])C(F)(Cl)C1  2.61 ± 0.09
C=C=C1CC(C)P1SN>>C=C=C1CC(C)P1(N)=S  2.20 ± 0.09
N#CCCOC[N+](=O)[O-]>>N#CCCOCON=O  2.24 ± 0.03
CS(=O)COCBr>>C=S(C)(=O)OCBr  2.61 ± 0.03
NC1=C(F)CP1>>FC1=[C-][NH2+]PC1  3.14 ± 0.09
CC1ONC=CC1(C)C>>CC1[NH+]([O-])C=CC1(C)C  2.78 ± 0.09
O=[N+]([O-])COCO>>O=NOCOCO  2.06 ± 0.02
O=[N+]([O-])COCc1ccncc1>>O=NOCOCc1ccncc1  2.19 ± 0.04
CC1=NNN1Cl>>CC1=N[NH+](Cl)[N-]1  2.13 ± 0.09